CC(=O)OC(=O)CC1CO1 with 9 partners: lowest computed barriers found (gas phase, electronic energies; reactants and products apart; machine-learned potential)

| partner | products | barrier (eV) | reaction energy (eV) |
|---|---|---|---|
| vinyl alcohol | CC(=O)O[C@](O)(CC=O)C[C@H]1CO1 | 0.88 ± 0.02 | -0.86 ± 0.02 |
| aniline | CC(=O)O[C@](O)(C[C@@H]1CO1)[C@H]1C=CC=CC1=N | 1.41 ± 0.05 | 0.77 ± 0.05 |
| ozone | CC(=O)OC(=O)C[C@H]1O[C@H]1OOO | 1.19 ± 0.09 | -2.16 ± 0.02 |
| silane | CC(=O)O[SiH3].O=CCC1CO1 | 1.76 ± 0.03 | -1.07 ± 0.03 |
| hydroxyborane | CC(=O)O[C@H](C[C@H]1CO1)OBO | 0.64 ± 0.04 | -2.21 ± 0.04 |
| water | CC(=O)O.O=C(O)CC1CO1 | 0.90 ± 0.02 | -0.53 ± 0.02 |
| hydrogen bromide | CC(=O)Br.O=C(O)CC1CO1 | 0.94 ± 0.03 | -0.18 ± 0.03 |
| hydrogen peroxide | CC(=O)O.O=C(CC1CO1)OO | 0.63 ± 0.02 | -0.69 ± 0.02 |
| hydrogen fluoride | CC(=O)F.O=C(O)CC1CO1 | 0.58 ± 0.03 | -0.28 ± 0.03 |